Calculated reactions, lowest barriers found (gas phase, no zero-point energy; relative to separate molecules; products apart, ions in contact; machine-learned potential)

reaction, reaction energy, barrier (eV)
C=[N+](C)[O-].FCC(F)(F)F -> CN(O)CC(F)C(F)(F)F | -0.95 ± 0.03 | 1.74 ± 0.03
C=[N+](C)[O-].FCC(F)(F)F -> CN(O)CF.FC=C(F)F | 1.07 ± 0.03 | 2.64 ± 0.03
CCC1C=C[C]O1 -> CC/C=C/C=C=O | -1.57 ± 0.01 | 0.68 ± 0.01
CCC1C=C[C]O1 -> CC/C=C\C=C=O | -1.56 ± 0.01 | 0.73 ± 0.01
BO.C[Si](C)(C)CF -> C[Si](C)(CF)CBO.[H][H] | -0.03 ± 0.02 | 1.68 ± 0.02
BO.C[Si](C)(C)CF -> C[Si](C)(C)C(F)BO.[H][H] | -0.09 ± 0.02 | 1.82 ± 0.02
BO.C[Si](C)(C)CF -> C[Si](C)(C)C.OBF | -2.76 ± 0.02 | 2.01 ± 0.03
BO.C[Si](C)(C)CF -> C[Si](C)(CF)C[BH2-][OH2+] | 0.87 ± 0.02 | 2.14 ± 0.02
O=C(C#[S+])SCS[O-] -> C=S=O.O=C1SC1=S | -0.16 ± 0.09 | 0.75 ± 0.09
O=C(C#[S+])SCS[O-] -> S=C1OC12OSCS2 | -0.64 ± 0.09 | 0.77 ± 0.09
BC.N#CCF -> CBN=CCF | -1.83 ± 0.02 | 0.23 ± 0.02
BC.N#CCF -> BN=C(C)CF | -1.66 ± 0.02 | 0.86 ± 0.02
BC.N#CCF -> BC(F)C#N.C | -0.01 ± 0.02 | 1.40 ± 0.02
BC.N#CCF -> CBF.CC#N | -2.85 ± 0.02 | 2.03 ± 0.02
C/C(NS)=C1\CCC1C -> CC(=N)C1=C(C)CC1.S | 0.05 ± 0.03 | 1.99 ± 0.03
C/C(NS)=C1\CCC1C -> C/C(=N\S)[C@@H]1CC[C@@H]1C | -0.36 ± 0.03 | 2.55 ± 0.03
C/C(NS)=C1\CCC1C -> CC(=N)C1(C(C)S)CC1 | -0.60 ± 0.03 | 2.96 ± 0.03
C/C(NS)=C1\CCC1C -> C.C/C(=N\S)C1=CCC1 | 0.51 ± 0.03 | 3.02 ± 0.03
C=[N+](C)[O-].FCCCl -> C=[N+](C)OCCF.[Cl-] | 0.64 ± 0.02 | 1.49 ± 0.02
C=[N+](C)[O-].FCCCl -> CN(O)CC(Cl)CF | -0.87 ± 0.02 | 1.79 ± 0.03
C=[N+](C)[O-].FCCCl -> C=CF.CN(O)CCl | 0.02 ± 0.02 | 1.79 ± 0.03
CS(=O)(=O)CF.F -> CS(=O)(O)(F)CF | 1.29 ± 0.02 | 1.37 ± 0.02
CS(=O)(=O)CF.F -> CS(=O)O.FCF | 0.25 ± 0.02 | 3.01 ± 0.02
CS(=O)(=O)CF.F -> CF.O=S(O)CF | 0.82 ± 0.02 | 3.42 ± 0.02